Easiest reactions found, calculated (gas phase, electronic energies; relative to separate molecules; products apart, ions in contact; closed-shell steps only)

From C[C@@H](CNO)[C@](C)(O)Br

| product | barrier (kcal/mol) | reaction energy (kcal/mol) | kind |
|---|---|---|---|
| CC(=O)C(C)C[NH2+]O.[Br-] | 13.7 ± 0.7 | -7.6 ± 0.7 | loss of bromide |
| Br.CC(=O)C(C)CNO | 31.5 ± 0.7 | 13.0 ± 0.7 | loss of hydrogen bromide |
| C[C@@H](C=N)[C@](C)(O)Br.O | 63.3 ± 0.6 | -26.5 ± 0.6 | loss of water |
| C=C(Br)C(C)CNO.O | 80.2 ± 0.6 | 22.1 ± 0.6 | loss of water |
| C/C(Br)=C(/C)CNO.O | 83.6 ± 0.6 | 19.3 ± 0.6 | loss of water |

From BCC(O)CC.N=C(F)N=C=S

| product | barrier (kcal/mol) | reaction energy (kcal/mol) | kind |
|---|---|---|---|
| BCC(CC)OC(=S)/N=C(\N)F | 31.2 ± 0.9 | -24.7 ± 0.9 | addition |

From CC/C(C)=C/N(P)CP

| product | barrier (kcal/mol) | reaction energy (kcal/mol) | kind |
|---|---|---|---|
| C=P.CCC(C)/C=N/P | 42.0 ± 0.6 | 17.0 ± 0.6 |  |
| C=P.CC/C(C)=C/NP | 47.1 ± 0.6 | 15.6 ± 0.6 |  |
| CCC1(C)CN(P)CP1 | 54.0 ± 2.1 | -19.2 ± 0.6 |  |
| CCC(C)/C=[N+](/[PH-])CP | 60.8 ± 0.7 | 15.5 ± 0.6 | [1,4] hydrogen shift |

From C[C@@H]1N=CC[C@@H]1NO

| product | barrier (kcal/mol) | reaction energy (kcal/mol) | kind |
|---|---|---|---|
| CC1N=CCC1=N.O | 61.5 ± 0.6 | -27.9 ± 0.6 | loss of water |